Computed reactant, transition state and product (electronic energies, gas phase; ±2 kJ/mol)

CN(S)C1=CC1=N → C/[N+]([S-])=C1/CC1=N ([1,4] hydrogen shift)

13
reactant, positions in Å
C 0.8 -1.5 0.4
N -0.5 -0.8 0.3
S -1.7 -1.2 1.3
C -0.5 0.5 -0.2
C -1.2 1.6 -0.5
C 0.1 1.5 -1.0
N 1.0 2.0 -1.7
H 1.4 -1.2 -0.4
H 0.6 -2.5 0.4
H 1.3 -1.2 1.4
H -1.4 -0.6 2.5
H -2.1 2.1 -0.3
H 1.8 1.4 -1.8

13
transition state, 148 kJ/mol above the reactant
C 0.8 -1.8 0.3
N -0.4 -0.9 0.2
S -1.6 -1.0 1.4
C -0.5 0.2 -0.4
C -1.2 1.3 0.0
C 0.1 1.5 -0.6
N 1.0 2.3 -1.0
H 1.4 -1.5 -0.6
H 0.5 -2.8 0.2
H 1.3 -1.6 1.2
H -1.5 0.6 1.2
H -2.1 1.8 -0.2
H 1.8 1.8 -1.4

13
product, 15 kJ/mol relative to the reactant
C 0.8 -1.7 0.2
N -0.4 -0.9 0.6
S -1.6 -1.7 1.5
C -0.4 0.3 0.1
C -1.2 1.5 0.1
C 0.1 1.4 -0.6
N 0.9 2.0 -1.3
H 1.5 -1.1 -0.4
H 0.5 -2.6 -0.3
H 1.3 -2.1 1.2
H -1.3 2.1 1.0
H -2.1 1.5 -0.5
H 1.7 1.4 -1.5

Changing bonds at start, saddle and product (Å; atoms numbered as listed): S3–H11 1.35, 1.68, 3.80; C5–H11 3.67, 1.45, 1.09